Calculated reactions, lowest barriers found (gas phase, electronic energies; reactants and products apart; closed-shell steps only)

Reactions of C=NC1CNCOC1=O

| product | barrier (eV) | reaction energy (eV) | kind |
|---|---|---|---|
| C=NCC(N=C)C(=O)O | 1.44 ± 0.03 | +0.18 ± 0.03 |  |
| C=N/C=C(/O)OCN=C | 2.68 ± 0.03 | +1.49 ± 0.03 |  |
| C=[NH+]C1=C([O-])OCNC1 | 2.79 ± 0.03 | +0.44 ± 0.03 | [1,2] hydrogen shift |
| C=NC(=C=O)CNCO | 3.16 ± 0.03 | +1.26 ± 0.03 |  |
| C=N[C]CNCOC=O | 3.32 ± 0.03 | +1.97 ± 0.03 |  |
| C=NC1=C(O)OCNC1 | 3.35 ± 0.03 | +0.52 ± 0.03 | [1,3] hydrogen shift |
| C1NCC2=C(O1)OCN2 | 3.56 ± 0.03 | +0.69 ± 0.03 |  |
| C=N[C@H]1CN2CO[C@@]12O | 3.85 ± 0.03 | +1.85 ± 0.03 |  |

Reactions of C=C1CC(=N)C1.OC/N=C(/F)Br

| product | barrier (eV) | reaction energy (eV) | kind |
|---|---|---|---|
| CC1(C(F)(Br)/N=C\O)CC(=N)C1 | 1.61 ± 0.04 | -1.82 ± 0.04 | addition |
| CC1(OC/N=C(/F)Br)CC(=N)C1 | 2.05 ± 0.04 | -0.94 ± 0.04 | addition |

Reactions of C/C(S)=C/CO.O=CC1NCS1

| product | barrier (eV) | reaction energy (eV) | kind |
|---|---|---|---|
| C=C(S)[C@H](CO)[C@H](O)[C@H]1NCS1 | 1.15 ± 0.04 | -0.56 ± 0.04 | addition |
| C=C(S)[C@H](CO)[C@@H](O)[C@@H]1NCS1 | 1.32 ± 0.04 | -0.72 ± 0.04 | addition |
| C[C@](S)(/C=C\O)[C@@H](O)[C@@H]1NCS1 | 1.60 ± 0.04 | -0.77 ± 0.04 | addition |
| C[C@H](S)[C@@H](CO)O/C=C1\NCS1 | 1.65 ± 0.04 | -0.41 ± 0.04 | addition |
| CC(=S)[C@H](CO)OC[C@H]1NCS1 | 1.77 ± 0.04 | -0.34 ± 0.04 | addition |
| C[C@H](S)[C@@H](CO)N1CS[C@@H]1C=O | 3.13 ± 0.04 | -0.78 ± 0.04 | addition |

Reactions of N/C(=C\P)CF

| product | barrier (eV) | reaction energy (eV) | kind |
|---|---|---|---|
| N=C(CF)CP | 2.86 ± 0.02 | +0.04 ± 0.02 | [1,3] hydrogen shift |
| N/C(=C\F)CP | 3.07 ± 0.02 | +0.14 ± 0.02 | [1,3] hydrogen shift |
| N[C@]1(F)C[C@@H]1P | 3.16 ± 0.09 | +0.37 ± 0.02 |  |
| C=C(N)C=P.F | 3.17 ± 0.02 | +0.43 ± 0.02 | loss of hydrogen fluoride |